Calculated start, saddle point and product (gas phase, no zero-point energy; ±0.6 kcal/mol)

CN/C=C(/O)NC=N → C#N.CNCC(=N)O (loss of hydrogen cyanide)

Reactant (Å):
C -1.2 -2.5 0.5
N -0.6 -1.2 0.8
C 0.5 -0.9 -0.1
C 0.6 0.4 -0.6
O 1.6 0.7 -1.4
N -0.4 1.4 -0.4
C 0.0 2.6 0.2
N 1.2 3.1 0.4
H -0.5 -3.3 0.6
H -1.9 -2.7 1.3
H -1.7 -2.4 -0.4
H -0.2 -1.1 1.8
H 1.2 -1.6 -0.4
H 1.3 1.4 -2.0
H -1.2 1.0 -0.0
H -0.9 3.2 0.4
H 1.9 2.4 0.1

Transition state (Å), 40.4 kcal/mol above it:
C -0.8 -2.2 0.8
N -0.3 -0.8 1.0
C 0.7 -0.4 0.0
C 0.2 0.4 -1.1
O 1.1 0.6 -2.1
N -0.8 1.3 -0.9
C 0.0 2.5 0.3
N 0.9 2.1 1.0
H 0.1 -2.9 0.8
H -1.5 -2.4 1.6
H -1.3 -2.2 -0.2
H 0.0 -0.7 1.9
H 1.5 -1.0 -0.2
H 0.7 1.3 -2.7
H -1.4 0.9 -0.2
H -0.6 3.4 0.1
H 1.1 0.8 0.6

Product (Å), at -7.0 kcal/mol:
C -0.9 -2.0 0.6
N -0.2 -0.8 1.0
C 0.8 -0.4 0.0
C 0.2 0.4 -1.1
O 1.1 0.6 -2.1
N -1.0 0.9 -1.2
C 0.3 2.9 1.0
N 1.1 2.7 1.7
H -0.2 -2.9 0.6
H -1.6 -2.2 1.4
H -1.4 -1.9 -0.3
H 0.1 -0.8 1.9
H 1.3 -1.3 -0.4
H 0.6 1.1 -2.8
H -1.4 0.7 -0.3
H -0.5 3.1 0.2
H 1.5 0.2 0.5

Changing bonds at start, saddle and product (Å; atoms numbered as listed): N6–C7 1.40, 1.87, 3.19; N8–H17 1.02, 1.30, 2.82; C3–H17 3.60, 1.41, 1.09